[R]CC(=O)Cl with isoprene (addition): calculated barriers against R (gas phase, no zero-point energy; relative to separate molecules; lowest routes found; machine-learned potential, ±3 kJ/mol)

R = carboxy: C=CC(=C)C.O=C(O)CC(=O)Cl → C=C(C)C(C)O/C(Cl)=C/C(=O)O

barrier, kJ/mol
C=CC(=C)C.O=C(Cl)COC(F)(F)F → C=C(C)C(C)O/C(Cl)=C/OC(F)(F)F: 166
C=CC(=C)C.O=C(O)CC(=O)Cl → C=C(C)C(C)O/C(Cl)=C/C(=O)O: 159
C=CC(=C)C.N#CCC(=O)Cl → C=C(C)C(C)O/C(Cl)=C/C#N: 137
C=CC(=C)C.O=C(Cl)CF → C=C(C)C(C)O/C(Cl)=C/F: 169
C=CC(=C)C.CC(=O)Cl → C=C(Cl)OC(C)C(=C)C: 174